Lowest calculated barriers found (gas phase, electronic energies; products apart)

# C/N=C(\N)C(C)(S)S

| product | barrier (kcal/mol) | reaction energy (kcal/mol) | kind |
|---|---|---|---|
| C/N=C(\N)C(C)=S.S | 41.5 ± 0.6 | +12.0 ± 0.6 | loss of hydrogen sulfide |
| C=N/C(N)=C(\C)S.S | 60.2 ± 2.1 | +23.8 ± 0.6 | loss of hydrogen sulfide |
| C/N=C\N.CC(=S)S | 81.4 ± 0.6 | +17.5 ± 0.6 |  |